Easiest reactions found, calculated (gas phase, no zero-point energy; reactants and products apart; closed-shell steps only; ±0.03 eV)

reaction, barrier, reaction energy (eV)
BC(C)N1CS1.C#CCN(C)P>>C=C([BH2-]C(C)N1CS1)C[N+](C)=P  0.06  -0.39
BC(C)N1CS1.C#CCN(C)P>>C/C([BH2-]/C=C/CN(C)P)=[N+]1/CS1  0.74  -1.38
ClCc1ccon1>>O=CC=C=NCCl  2.83  0.23
ClCc1ccon1>>O=C/C=C1\NC1Cl  3.15  0.88
ClCc1ccon1>>ClCC1=C=CON1  4.73  2.55
C#CC(Br)(C=C)ON>>C=C=C(Br)C=C.N=O  1.96  0.87
C#CC(Br)(C=C)ON>>C#C/C(Br)=C\C.N=O  2.03  0.88
C#CC(Br)(C=C)ON>>C#C.C=C=C(Br)ON  3.30  1.83
C#CC(Br)(C=C)ON>>NOC1=C(Br)CC=C1  3.40  -1.58
C/C=C(\Cl)SC.C=C[SiH](C)S>>C=C[C@@](Cl)(CC[Si@@H](C)S)SC  1.45  -1.04
C/C=C(\Cl)SC.C=C[SiH](C)S>>C=C[C@@](Cl)(CC[Si@H](C)S)SC  1.49  -1.01
C/C=C(\Cl)SC.C=C[SiH](C)S>>CCC(Cl)(C/C=[Si](/C)S)SC  1.80  -0.26
C/C=C(\Cl)SC.C=C[SiH](C)S>>C=C[Si@@H](C)S[C@@H](C)[C@H](Cl)SC  2.23  -0.79
C/C=C(\Cl)SC.C=C[SiH](C)S>>CS[C@@]1(Cl)C[C@@H]([Si@@H](C)S)[C@@H]1C  2.73  -1.02
C/C=C(\Cl)SC.C=C[SiH](C)S>>C=C[Si](C)(S)CC.CS[C]Cl  3.22  1.37
C=NC(=N)Cl.CCONCP>>C/N=C(/Cl)NC(C)ONCP  2.15  -0.99
C=NC(=N)Cl.CCONCP>>C/N=C(/Cl)NCCONCP  2.51  -0.68
C=NC(=N)Cl.CCONCP>>CCONCPN(C)C(=N)Cl  2.51  -1.36
CCC#CC#CC(C)=C1CC1>>CCC#CC=C=C(C)C1=CC1  2.68  0.80
CCC#CC#CC(C)=C1CC1>>CC(C=C=C=C1CC1)=C1CC1  3.76  0.69
CC1C=NC1=S.O/N=C1\C2[BH2-][NH+]12>>CC1C(=S)NC1O/N=C1\C2[BH2-][NH+]12  1.41  -1.49
C=C(NC)NC(C)(C)N>>CC(C)=N.CNC(C)=N  1.69  0.15
C=C(NC)NC(C)(C)N>>C=C([N-]C(C)(C)[NH3+])NC  2.21  2.00
C=C(NC)NC(C)(C)N>>C/N=C(/C)NC(C)(C)N  2.30  -0.23
C=C(NC)NC(C)(C)N>>C=C(N=C(C)C)NC.N  2.37  0.50